Computed reactions, easiest found (gas phase, electronic energies; products apart; closed-shell steps only; from a machine-learned potential)

Reactant: CC1(C)CC=CC(O)C1
Product: CC1(C)C=CC=CC1.O
Barrier: 66.0 ± 0.4 kcal/mol
Reaction energy: 10.8 ± 0.4 kcal/mol

Reactant: CC1(C)CC=CC(O)C1
Product: CC1(C)CC[C@@H]2O[C@@H]2C1
Barrier: 74.7 ± 0.4 kcal/mol
Reaction energy: 10.4 ± 0.4 kcal/mol

Reactant: CC1(C)CC=CC(O)C1
Product: C=CCC(C)(C)CC=O
Barrier: 75.8 ± 2.0 kcal/mol
Reaction energy: 13.6 ± 0.4 kcal/mol

Reactant: CC1(C)CC=CC(O)C1
Product: CC(C)(C)C/C=C\C=O
Barrier: 91.5 ± 0.4 kcal/mol
Reaction energy: 9.6 ± 0.4 kcal/mol

---

Reactant: C=C/C(=C/CBr)OC
Product: COC1=CCC1CBr
Barrier: 41.4 ± 0.6 kcal/mol
Reaction energy: 4.6 ± 0.6 kcal/mol

Reactant: C=C/C(=C/CBr)OC
Product: C=C[C-](CCBr)[O+]=C
Barrier: 60.5 ± 0.6 kcal/mol
Reaction energy: 42.1 ± 2.1 kcal/mol

Reactant: C=C/C(=C/CBr)OC
Product: C=O.CC=C=CCBr
Barrier: 63.2 ± 0.6 kcal/mol
Reaction energy: 25.7 ± 0.6 kcal/mol

Reactant: C=C/C(=C/CBr)OC
Product: C=CC(=O)C(C)CBr
Barrier: 76.3 ± 0.6 kcal/mol
Reaction energy: -21.2 ± 0.6 kcal/mol

Reactant: C=C/C(=C/CBr)OC
Product: C/C=C(/C=C/Br)OC
Barrier: 82.1 ± 0.6 kcal/mol
Reaction energy: 1.1 ± 0.6 kcal/mol

---

Reactant: CC1CC(C#N)=NN(C)C1
Product: C=NCC(C)CC(=N)C#N
Barrier: 75.5 ± 0.7 kcal/mol
Reaction energy: 3.5 ± 0.7 kcal/mol

---

Reactant: CNC[C@@]1(Cl)[C@@H](C)[C@@]1(C)N
Product: CNC/C(Cl)=C(/C)C(C)N
Barrier: 65.0 ± 0.7 kcal/mol
Reaction energy: -4.4 ± 0.7 kcal/mol

Reactant: CNC[C@@]1(Cl)[C@@H](C)[C@@]1(C)N
Product: C=C(Cl)[C@](C)(N)[C@H](C)NC
Barrier: 67.5 ± 2.1 kcal/mol
Reaction energy: -5.0 ± 0.7 kcal/mol

---

Reactant: C[C@@]1(S)[C@@H](O)[C@@H]1OC=C=NN
Product: CC(=S)C(CO)OC=C=NN
Barrier: 58.7 ± 0.8 kcal/mol
Reaction energy: -9.1 ± 0.8 kcal/mol

Reactant: C[C@@]1(S)[C@@H](O)[C@@H]1OC=C=NN
Product: C#CN=N.CC1(S)[C@@H](O)[C@@H]1O
Barrier: 66.1 ± 0.8 kcal/mol
Reaction energy: 32.9 ± 0.8 kcal/mol

Reactant: C[C@@]1(S)[C@@H](O)[C@@H]1OC=C=NN
Product: CC(S)(C=O)COC=C=NN
Barrier: 74.1 ± 0.8 kcal/mol
Reaction energy: -18.3 ± 0.8 kcal/mol

Reactant: C[C@@]1(S)[C@@H](O)[C@@H]1OC=C=NN
Product: CC1(S)C=C1OC=C=NN.O
Barrier: 76.5 ± 0.8 kcal/mol
Reaction energy: 35.2 ± 0.8 kcal/mol

---

Reactant: N/C=C/C(=O)CCS
Product: NC1CC(=O)CCS1
Barrier: 44.4 ± 0.6 kcal/mol
Reaction energy: -9.6 ± 0.6 kcal/mol

Reactant: N/C=C/C(=O)CCS
Product: NCC1SCCC1=O
Barrier: 62.6 ± 2.1 kcal/mol
Reaction energy: -7.1 ± 0.6 kcal/mol

Reactant: N/C=C/C(=O)CCS
Product: N=CCC(=O)CCS
Barrier: 66.9 ± 0.6 kcal/mol
Reaction energy: 6.8 ± 0.6 kcal/mol

Reactant: N/C=C/C(=O)CCS
Product: C=CC(=O)/C=C/N.S
Barrier: 70.0 ± 0.6 kcal/mol
Reaction energy: 21.8 ± 0.6 kcal/mol

Reactant: N/C=C/C(=O)CCS
Product: N=C/C=C(/O)CCS
Barrier: 79.6 ± 0.6 kcal/mol
Reaction energy: 12.5 ± 0.6 kcal/mol

Reactant: N/C=C/C(=O)CCS
Product: C=S.CC(=O)/C=C/N
Barrier: 85.9 ± 0.6 kcal/mol
Reaction energy: 27.7 ± 0.6 kcal/mol